Calculated reactions (electronic energies, gas phase; products apart; machine-learned potential)

reactant: C[C@@H]1C[O:1][C@H:2]1[SiH3:3]
product: CC1C[O:1][SiH2:3][CH2:2]1
bonds: broken O1–C2, Si3–H4; formed O1–Si3, C2–H4
barrier: 210 ± 2 kJ/mol
reaction energy: -252 ± 2 kJ/mol

reactant: C[C@@H:1]1[CH2:2][O:3][C@H:4]1[SiH3]
product: C/[CH:1]=[CH:4]/[SiH3].[CH2:2]=[O:3]
bonds: broken C1–C2, O3–C4
barrier: 249 ± 9 kJ/mol
reaction energy: +19 ± 2 kJ/mol

reactant: C[C@@H:1]1[CH2:2][O:3][C@H:4]1[SiH3]
product: C[CH:1]=[CH2:2].[SiH3][CH:4]=[O:3]
bonds: broken C1–C4, C2–O3
barrier: 277 ± 2 kJ/mol
reaction energy: +43 ± 2 kJ/mol

reactant: C[C@@H:1]1C[O:2][C@H:3]1[SiH3]
product: C/[C:1](C[OH:2])=[CH:3]\[SiH3]
bonds: broken C1–H4, O2–C3; formed O2–H4
barrier: 370 ± 2 kJ/mol
reaction energy: -63 ± 2 kJ/mol